[R]c1ccco1 with hydrogen chloride (addition): calculated barriers against R (gas phase, no zero-point energy; relative to separate molecules; lowest routes found; ±0.6 kcal/mol)

R = cyano: Cl.N#Cc1ccco1 → N#CC1=CCC(Cl)O1

| R | barrier (kcal/mol) | reaction energy (kcal/mol) |
|---|---|---|
| dimethylamino | 34 | -6 |
| trimethylsilyl | 35 | -2 |
| methoxymethyl | 37 | -3 |
| oxiranyl | 37 | -3 |
| silyl | 37 | -1 |
| phenyl | 37 | -2 |
| 4-fluorophenyl | 37 | -3 |
| propargyl | 38 | -4 |
| mercapto | 38 | -3 |
| 4-pyridyl | 39 | -2 |
| fluoromethyl | 39 | -2 |
| cyanomethyl | 39 | -2 |
| chloromethyl | 39 | -3 |
| bromo | 40 | -3 |
| chloro | 40 | -3 |
| methoxycarbonyl | 40 | 0 |
| methylsulfinyl | 40 | -3 |
| acetyl | 41 | 0 |
| cyano | 43 | 0 |